[3,3] sigmatropic shift, calculated reaction energy and barrier (electronic energies, gas phase; closed-shell steps only; from a machine-learned potential)

reaction energy, barrier in kcal/mol
C#COC(C)C(C)=C(C)C | C/C=C(\C)C(C)(C)C=C=O | -36.8 ± 0.4 | 16.9 ± 0.4
CC#COC(C)=C=CC | CC#CC(C)C(C)=C=O | -37.5 ± 0.4 | 19.2 ± 0.4
N=CCOC#CSN | C=CNC(=C=O)SN | -33.5 ± 0.6 | 20.5 ± 0.6
C=COC(C#N)(C=N)C(=C)C | C/C(CCC=O)=C(\C#N)C=N | -30.7 ± 0.8 | 22.2 ± 0.8
C=C=N[C@@](F)(C=C)[C@@H](C)P | CC(P)/C(F)=C/CCC#N | -30.2 ± 0.7 | 23.3 ± 0.7
C=COC(C#N)(C=N)C(=C)C | C=C(C)/C(C#N)=C/NCC=O | -28.5 ± 0.8 | 27.3 ± 0.8
C#C/C(=C\OC)SC(=C)O | COC=C=C=CCC(O)=S | -8.7 ± 0.7 | 27.6 ± 0.7
C=NC(C)OC(C)=O | C/C=N/COC(C)=O | -1.2 ± 0.6 | 33.2 ± 0.6
CCC(=O)SC(=S)C(=S)Br | CCC(=S)OSC(Br)=C=S | +25.2 ± 0.7 | 34.0 ± 0.7
C=CCN(N)C(=C)C(C)Br | C=CCC/C(=N\N)C(C)Br | -16.0 ± 0.7 | 38.6 ± 0.8
C=CC1CCC=NC1 | C=NC1CC=CCC1 | -0.4 ± 0.6 | 49.4 ± 0.6
C=CCC(F)(CC)C(C)=N | C=CCN/C(C)=C(/F)CC | +15.6 ± 0.7 | 55.3 ± 0.7